Calculated reactions, lowest barriers found (gas phase, electronic energies; reactants and products apart; closed-shell steps only)

C=C(C)C(=C)C(C)CO

| product | barrier (kcal/mol) | reaction energy (kcal/mol) |
|---|---|---|
| C=C(C)/C(C)=C/C.C=O | 44 ± 1 | 18 ± 1 |
| C=C(C)/C(C)=C\C.C=O | 44 ± 1 | 20 ± 1 |
| CC1=C(C(C)CO)CC1 | 45 ± 1 | 7 ± 1 |
| C=C(C)[C@]1(C)OC[C@@H]1C | 68 ± 1 | 6 ± 1 |
| C=C=C(C)C.C=CCO | 74 ± 1 | 39 ± 1 |
| C=C(C)C(=C)CC.C=O | 93 ± 1 | 19 ± 1 |

---

CC=C=CCCC

| product | barrier (kcal/mol) | reaction energy (kcal/mol) |
|---|---|---|
| C#CCC.C=CC | 58 ± 1 | 25 ± 1 |

---

N#CC(N)Br.OC#C/C=C\O

| product | barrier (kcal/mol) | reaction energy (kcal/mol) |
|---|---|---|
| N=C(C(=C=O)/C=C\O)C(N)Br | 12 ± 1 | -46 ± 1 |
| N[C@H](Br)C1=NC(O)=C=C[C@@H]1O | 31 ± 1 | -8 ± 1 |
| N=C(O/C=C\C#CO)C(N)Br | 54 ± 1 | -12 ± 1 |

---

CC1=C(C#N)C1C

| product | barrier (kcal/mol) | reaction energy (kcal/mol) |
|---|---|---|
| C=CC(C)=C=C=N | 53 ± 1 | 7 ± 1 |
| C=C/C(C#N)=C/C | 66 ± 1 | -32 ± 1 |
| C=C=C(C#N)CC | 67 ± 2 | -15 ± 1 |
| C=C/C(C#N)=C\C | 72 ± 1 | -30 ± 1 |
| C.C=C1C=C1C#N | 95 ± 1 | 32 ± 1 |
| CC1=C(C)C1=C=N | 101 ± 1 | 33 ± 1 |

---

COOC(C)(C=O)C(C)(O)O

| product | barrier (kcal/mol) | reaction energy (kcal/mol) |
|---|---|---|
| CC(=O)O.COO/C(C)=C/O | 34 ± 1 | 8 ± 1 |
| CC(=O)C(C)(O)O.COC=O | 40 ± 2 | -65 ± 1 |
| COOC(C)(C=O)C(C)=O.O | 45 ± 1 | 9 ± 1 |
| C=C(O)C(C)(C=O)OOC.O | 71 ± 1 | 23 ± 1 |
| C.COOC(C)(C=O)C(=O)O | 86 ± 1 | 1 ± 1 |

---

C=C(F)C(C)Cl.SC1=COPC1

| product | barrier (kcal/mol) | reaction energy (kcal/mol) |
|---|---|---|
| C[C@H](Cl)[C@](C)(F)[C@@H]1OPCC1=S | 21 ± 1 | -29 ± 1 |
| C[C@H](Cl)[C@H](F)C[C@H]1OPCC1=S | 27 ± 1 | -29 ± 1 |
| C[C@H](Cl)[C@@](C)(F)P1CC(S)=CO1 | 34 ± 1 | -29 ± 1 |
| C[C@H](Cl)[C@](C)(F)[C@@H]1OPC=C1S | 40 ± 1 | -28 ± 1 |
| C/C(Cl)=C(\F)CC1(S)COPC1 | 44 ± 1 | -21 ± 1 |

---

CC1=C(C)CC(N)=C=C1

| product | barrier (kcal/mol) | reaction energy (kcal/mol) |
|---|---|---|
| Cc1ccc(N)cc1C | 33 ± 1 | -71 ± 1 |
| CC1=CC#CCC1(C)N | 82 ± 1 | 21 ± 1 |
| CC(C)=C(C)C=C=C=N | 89 ± 1 | 0 ± 1 |

---

F[C@H]1S[C@H]1C(Cl)=C=NCl

| product | barrier (kcal/mol) | reaction energy (kcal/mol) |
|---|---|---|
| N#C/C(Cl)=C\C(F)SCl | 21 ± 2 | -44 ± 1 |
| N#CC(Cl)(Cl)[C@@H]1S[C@@H]1F | 22 ± 2 | -41 ± 1 |
| Cl.N#C/C(Cl)=C1\SC1F | 25 ± 2 | -27 ± 1 |
| FC(=N\Cl)/C(Cl)=C\C=S | 44 ± 1 | -20 ± 1 |